Easiest reactions found, calculated (gas phase, electronic energies; relative to the pair in contact; products in contact; ±0.8 kcal/mol)

{
  "reactant": "OOCc1ccc(F)cc1.[NH4+]",
  "reactions_kcal_mol": [
    {
      "product": "FC1=C[CH+]C2(C=C1)CO2.N.O",
      "barrier": 19.8,
      "reaction_energy": -5.4,
      "type": "loss of ammonia"
    }
  ]
}